Computed reactions and their energies (gas phase, electronic energies; products apart; machine-learned potential, ±0.7 kcal/mol)

Start: C=C1CCP/C1=C(\Cl)CN
  C=C(Cl)C1=PCCC1=C.N   energy change 9 kcal/mol
  CC1=C(C2(Cl)CN2)PCC1   energy change 9 kcal/mol
  ClC1=C2PCCC2CNC1   energy change -14 kcal/mol
  N[C@@H]1CC2=C(PCC2)[C@@H]1Cl   energy change -18 kcal/mol
  N/C=C(\Cl)[C@@]12C[C@@H]1CCP2   energy change 0 kcal/mol